Loss of water, calculated barrier (gas phase, electronic energies; closed-shell steps only; from a machine-learned potential)

(barrier; kJ/mol)
NCC[OH2+] → C1C[NH2+]1.O: 15 ± 1
[OH2+]CCCl → C1C[Cl+]1.O: 74 ± 1
CP/C(O)=N/O → CPN=C=O.O: 118 ± 2
C/C=C(\NO)C(C)[SiH3] → C=CC(=N)C(C)[SiH3].O: 188 ± 9
C=CN1C[C@@H](C)[C@@]1(N)O → C=CN1CC(C)C1=N.O: 190 ± 3
CC(F)CC(=O)C(O)(O)F → CC(F)CC(=O)C(=O)F.O: 193 ± 3
CCC(=O)C1C(=O)CN1O → CCC(=O)C1=NCC1=O.O: 202 ± 3
[OH2+]CCF → C1C[F+]1.O: 205 ± 1
O=C(O)C[OH2+] → O.[O+]#CCO: 205 ± 1
C=C(C)OC(N)(O)CC → C=C(C)OC(=N)CC.O: 213 ± 3
CCC(=O)C1C(=O)CN1O → CCC(=O)C1N=CC1=O.O: 233 ± 3
CC(F)=C=C(C)N(C)O → C=NC(C)=C=C(C)F.O: 237 ± 3
C[C@@H](O)[C@H](CNO)CN(C)N → C[C@@H](O)[C@H](C=N)CN(C)N.O: 260 ± 3
O=CC1(O)CCN1 → O.O=CC1=NCC1: 267 ± 2
CC(N=C=S)NO → CC(=N)N=C=S.O: 267 ± 2
ON[C@@H](F)[C@@](F)(Cl)[C@H]1CCO1 → N=C(F)[C@@](F)(Cl)[C@H]1CCO1.O: 270 ± 3
C[SiH2]C(C)(C)C(C)O → C=CC(C)(C)[SiH2]C.O: 289 ± 2
NCN(O)C(=O)CS → N/C=N\C(=O)CS.O: 302 ± 2
CCC(C)OC(=O)CCCO → C=CCC(=O)OC(C)CC.O: 307 ± 2
CC(C)(O)[C@@H]1C[C@H]1F → CC(C)=C1CC1F.O: 313 ± 2
CC(=S)C(C)(O)Cl → C=C(Cl)C(C)=S.O: 333 ± 2
C=C1C(N)CSCN1O → C=C1N=CSCC1N.O: 338 ± 3
CC(CCF)OC(=O)CCC(=O)O → CC(CCF)OC(=O)CC=C=O.O: 339 ± 4
CC(CCC(=O)O)OC(=O)CCN → CC(CC=C=O)OC(=O)CCN.O: 342 ± 4
O[C@@H]1[C@@H](S)O[C@]12C[C@H](F)CO2 → F[C@@H]1CO[C@]2(C=C(S)O2)C1.O: 349 ± 3